Calculated reaction energies (gas phase, electronic energies; products apart, ions in contact; closed-shell steps only; from a machine-learned potential)

{
  "reactant": "C=C=C/C(O)=C/F",
  "reactions_kcal_mol": [
    {
      "product": "C=C1C=C(O)C1F",
      "reaction_energy": -8.2,
      "error": 0.5,
      "type": "ring closure (ring of 4)"
    },
    {
      "product": "C#CC.O=C=CF",
      "reaction_energy": 32.2,
      "error": 0.5
    },
    {
      "product": "C#C/C=C(/O)CF",
      "reaction_energy": -2.5,
      "error": 0.5,
      "type": "[1,5] hydrogen shift"
    }
  ]
}

* * *

{
  "reactant": "C=C(NC)/C(C)=N\\SC",
  "reactions_kcal_mol": [
    {
      "product": "CC/C(NC)=C(/C)N=S",
      "reaction_energy": 5.6,
      "error": 2.1,
      "type": "[1,5] shift of a group"
    }
  ]
}

* * *

{
  "reactant": "C/C=C/OB1CC1",
  "reactions_kcal_mol": [
    {
      "product": "CC=BO/C=C/C",
      "reaction_energy": 7.7,
      "error": 0.5
    },
    {
      "product": "C=CBO/C=C/C",
      "reaction_energy": -17.4,
      "error": 0.5
    },
    {
      "product": "C#CC.CCB=O",
      "reaction_energy": -13.9,
      "error": 0.5
    }
  ]
}

* * *

{
  "reactant": "C[C@@]1(F)CN[C@]1(N)S",
  "reactions_kcal_mol": [
    {
      "product": "CC(F)(CN)C(N)=S",
      "reaction_energy": -24.2,
      "error": 0.6
    },
    {
      "product": "C[C@@]1(F)CN[C@]1([NH3+])[S-]",
      "reaction_energy": 20.3,
      "error": 0.6,
      "type": "[1,3] hydrogen shift"
    },
    {
      "product": "CC1(F)CNC1=[NH2+].[SH-]",
      "reaction_energy": 14.9,
      "error": 0.6,
      "type": "dissociation"
    },
    {
      "product": "CC1(F)CNC1=N.S",
      "reaction_energy": 10.8,
      "error": 0.6,
      "type": "loss of hydrogen sulfide"
    },
    {
      "product": "CC(F)(CN)C(=N)S",
      "reaction_energy": -10.8,
      "error": 0.6
    },
    {
      "product": "C=C1CNC1(N)S.F",
      "reaction_energy": 21.7,
      "error": 0.6,
      "type": "loss of hydrogen fluoride"
    },
    {
      "product": "CC1=CNC1(N)S.F",
      "reaction_energy": 20.1,
      "error": 0.6,
      "type": "loss of hydrogen fluoride"
    }
  ]
}